Isomers, calculated energies in kcal/mol (electronic energies, gas phase; best shapes found; ±0.5 kcal/mol)

O=C(F)[Si@@H](F)[C@H]1[C@@H]2S[C@@H]21 < O=C(F)[Si@@H](F)[C@H]1C=C1S < O[C@@]1(F)[C@H]2C(=S)[C@H]2[Si@@H]1F
0, 6, 8

N#CC#CCC=N < N#CC#CC1CN1 < N#C/C=C1\C2CN12 < N#C/C=C1/[C@H]2N[C@@H]12 < N=C=C=C=C1CN1 < N=C=C=C1C2CN12
0, 16, 24, 33, 57, 61

C1CCP(C2CC2)C1 < CC1CCP1C1CC1 < C=CCC/P=C/CC < C=CCCPCC=C < C=CCCPC1CC1
0, 15, 17, 18, 23

N#CCCP < N=C1CCP1 < N=C=CCP < [C]1CCPN1 < N=C1CC1P
0, 14, 27, 28, 38

CN(C)C(S)PN < CN(C)C(N)PS < C[NH+](C)C([S-])PN
0, 1, 14

CCN(N=C=O)SS < CCN1N=C(O)SS1 < CC[NH+]1N=C([O-])SS1
0, 1, 8